Addition: 10 computed examples (gas phase, electronic energies; relative to separate molecules; closed-shell steps only)

reaction energy in kcal/mol
- COC(=O)/C=C/[SiH3].[SiH4] → COC(=O)CC([SiH3])[SiH3]: -29.9 ± 0.6
- CC(C)=CF.S/C(Cl)=C1/CO1 → CC(C)C(F)S/C(Cl)=C1/CO1: -23.6 ± 0.8
- COC(=O)/C=C/Oc1ccccc1.[SiH4] → CO/C(O)=C/C([SiH3])Oc1ccccc1: 0.1 ± 1.0
- CC/C=C/C(=O)OC.Cl → CC/C=C/C(O)(Cl)OC: 10.1 ± 0.6
- C#C/C=C/C(=O)OC.c1cc[nH]c1 → C=C=C[C@H](C(=O)OC)[C@@H]1C=CN=C1: -3.6 ± 0.9
- COC(=O)/C=C\Br.c1ccncc1 → COC(=C=CBr)OC1CC=CC=N1: 53.4 ± 0.9
- C=C(C)/C=C/C(=O)OC.CN → CNC(C=C(C)C)C(=O)OC: -13.3 ± 0.8
- C1=CCC=C1.COC(=O)/C=C\O → COC(=O)C[C@H](O)[C@H]1C=C=CC1: 50.8 ± 2.1
- C=P.COC(=O)/C=C/NC(C)=O → C=C(N/C=C/C(=O)OC)OCP: 11.2 ± 0.8
- COC(=O)/C=C\CCl.F → CO/C(O)=C/C(F)CCl: 12.2 ± 0.6